Loss of ethane, calculated (gas phase, electronic energies; products apart; closed-shell steps only)

(barrier, reaction energy; kJ/mol)
CC[C@@H](C)[Si@H](C)F>>C=C[SiH](C)F.CC  367 ± 9  92 ± 2
CCC(O)CC(C)=S>>CC.CC(=S)CC=O  376 ± 2  65 ± 2
CCC(=S)NSC>>CC.CSN=C=S  364 ± 2  66 ± 2
CCC(N)OP(C)CNC>>CC.CNCP(C)OC=N  434 ± 3  71 ± 3
CCC1CCC(F)=C1C>>CC.CC1=CCC=C1F  331 ± 3  84 ± 3
C=C(NC=S)C(CC)NBr>>C=C(/C=N\Br)NC=S.CC  424 ± 3  78 ± 3